Computed reactions, easiest found (electronic energies, gas phase; reactants and products apart)

Start: C=CC(C)=C=O.[CH2-][S+](C)C

| product | barrier (kcal/mol) | reaction energy (kcal/mol) |
|---|---|---|
| C=CC(=C)C.CSC.[C-]#[O+] | 48.4 ± 2.1 | -53.4 ± 0.7 |


Start: C/C=C(/C)C(O)O

| product | barrier (kcal/mol) | reaction energy (kcal/mol) |
|---|---|---|
| C/C=C(/C)C=O.O | 44.4 ± 0.3 | 5.1 ± 0.3 |
| C=C/C(C)=C/O.O | 62.8 ± 0.3 | 12.9 ± 0.3 |
| CC[C@]1(C)O[C@H]1O | 66.2 ± 0.3 | 8.8 ± 0.3 |
| CC[C@]1(C)O[C@@H]1O | 66.5 ± 0.3 | 8.9 ± 0.3 |
| C/C(=C/O)C(C)O | 71.5 ± 0.3 | 1.1 ± 0.3 |
| C/C=C/C.O=CO | 75.4 ± 0.3 | -0.4 ± 0.3 |
| C/C=C(/C)C(=O)O.[H][H] | 80.9 ± 0.3 | 5.7 ± 0.3 |


Start: C#CC(S)(CC)NN

| product | barrier (kcal/mol) | reaction energy (kcal/mol) |
|---|---|---|
| C#CC([S-])(CC)[NH2+]N | 27.9 ± 0.6 | 15.8 ± 0.6 |
| C#C.CCC(=S)NN | 59.6 ± 0.6 | 3.2 ± 0.6 |
| C=C.C=C=C(S)NN | 62.9 ± 0.6 | 25.0 ± 0.6 |
| C#CC(=S)CC.NN | 80.5 ± 0.6 | 17.2 ± 0.6 |


Start: CC1=NCP1Br

| product | barrier (kcal/mol) | reaction energy (kcal/mol) |
|---|---|---|
| C=N/C(C)=P/Br | 18.4 ± 0.4 | 4.1 ± 0.4 |
| C=C1NCP1Br | 71.1 ± 0.4 | 7.4 ± 0.4 |


Start: C=C=CC(O)CBr

| product | barrier (kcal/mol) | reaction energy (kcal/mol) |
|---|---|---|
| C#CC.O=CCBr | 42.5 ± 0.5 | 16.1 ± 0.5 |
| Br.C=C=CCC=O | 49.5 ± 0.5 | 11.4 ± 0.5 |
| Br.C=C=CC(=C)O | 62.4 ± 0.5 | 12.6 ± 0.5 |
| C=C(Br)[C@H]1C[C@@H]1O | 65.7 ± 0.6 | -3.8 ± 0.5 |
| C=C=C/C=C/Br.O | 70.9 ± 0.5 | 11.8 ± 0.5 |
| C=C=C/C=C\Br.O | 71.5 ± 0.5 | 11.0 ± 0.5 |
| C=C=C.O=CCBr | 82.5 ± 0.5 | 17.5 ± 0.5 |
| C=C=CC=O.CBr | 91.3 ± 0.5 | 11.4 ± 0.5 |


Start: C=C=C=C(N)Br.FC1=C(F)C1

| product | barrier (kcal/mol) | reaction energy (kcal/mol) |
|---|---|---|
| C=C=C(C(=N)Br)[C@]1(F)C[C@H]1F | 15.0 ± 0.8 | -73.9 ± 0.8 |
| N[C@]1(Br)C#CC[C@@]2(F)C[C@]21F | 18.5 ± 0.8 | -51.5 ± 0.8 |
| N[C@]1(Br)C#CC[C@]2(F)C[C@@]21F | 21.0 ± 0.8 | -53.4 ± 0.8 |